Calculated reactions, lowest barriers found (gas phase, electronic energies; products apart; closed-shell steps only; machine-learned potential)

reactant: C/C(CO)=N/C(C)(O)P
product: CC(=N)CO.CC(=O)P
barrier: 164 ± 3 kJ/mol
reaction energy: 19 ± 3 kJ/mol

reactant: C/C(CO)=N/C(C)(O)P
product: CC(=P)/N=C(/C)CO.O
barrier: 199 ± 3 kJ/mol
reaction energy: 38 ± 3 kJ/mol

reactant: C/C(CO)=N/C(C)(O)P
product: C[C@]1(N[C@@](C)(O)P)CO1
barrier: 297 ± 3 kJ/mol
reaction energy: 61 ± 3 kJ/mol

reactant: C/C(CO)=N/C(C)(O)P
product: C.C/C(CO)=N/C(=O)P
barrier: 379 ± 3 kJ/mol
reaction energy: 2 ± 3 kJ/mol

reactant: C[C@H](N)[C@](O)(F)C(C)(C)Cl
product: CC(N)C(=O)C(C)(C)Cl.F
barrier: 191 ± 3 kJ/mol
reaction energy: 44 ± 3 kJ/mol

reactant: C[C@H](N)[C@](O)(F)C(C)(C)Cl
product: C=C(C)[C@@](O)(F)[C@H](C)N.Cl
barrier: 252 ± 3 kJ/mol
reaction energy: 77 ± 3 kJ/mol

reactant: C[C@H](N)[C@](O)(F)C(C)(C)Cl
product: C=CC(O)(F)C(C)(C)Cl.N
barrier: 324 ± 3 kJ/mol
reaction energy: 76 ± 3 kJ/mol

reactant: C[C@H](N)[C@](O)(F)C(C)(C)Cl
product: C/C(N)=C(/F)C(C)(C)Cl.O
barrier: 357 ± 3 kJ/mol
reaction energy: 91 ± 3 kJ/mol

reactant: C[C@H](N)[C@](O)(F)C(C)(C)Cl
product: CC(C)(Cl)C(=O)F.CCN
barrier: 360 ± 3 kJ/mol
reaction energy: 51 ± 3 kJ/mol

reactant: C[C@H](N)[C@](O)(F)C(C)(C)Cl
product: CC(C)Cl.CC(N)C(=O)F
barrier: 386 ± 3 kJ/mol
reaction energy: 32 ± 3 kJ/mol

reactant: C=C(F)[C@]1(N)C[C@]1(C)N
product: CC1(N)CCC(F)=C1N
barrier: 207 ± 9 kJ/mol
reaction energy: -112 ± 3 kJ/mol

reactant: C=C(F)[C@]1(N)C[C@]1(C)N
product: C=C(F)C(C)(N)C(C)=N
barrier: 268 ± 9 kJ/mol
reaction energy: -53 ± 3 kJ/mol

reactant: CCC(O)CCCF
product: CC/C=C/CCF.O
barrier: 295 ± 2 kJ/mol
reaction energy: 58 ± 2 kJ/mol

reactant: CCC(O)CCCF
product: CC/C=C\CCF.O
barrier: 300 ± 2 kJ/mol
reaction energy: 62 ± 2 kJ/mol

reactant: CCC(O)CCCF
product: CCC=O.CCCF
barrier: 376 ± 2 kJ/mol
reaction energy: 56 ± 2 kJ/mol

reactant: CCC(O)CCCF
product: C/C=C/O.CCCF
barrier: 491 ± 2 kJ/mol
reaction energy: 92 ± 2 kJ/mol